Easiest reactions found, calculated (gas phase, electronic energies; relative to separate molecules; products apart, ions in contact; closed-shell steps only)

CN1[C@@H](F)SC[C@]1(C)OCl
- C=C1CSC(F)N1C.OCl: ΔE = 0.79 ± 0.03 eV, activation energy 1.74 ± 0.03 eV
- CO[C@]1(Cl)CS[C@H](F)N1C: ΔE = -1.39 ± 0.03 eV, activation energy 1.78 ± 0.03 eV

* * *

C/C(=C(/[O-])Cl)C(F)F
- C/C(=C\F)C(=O)F.[Cl-]: ΔE = -0.23 ± 0.02 eV, activation energy 1.44 ± 0.02 eV
- OC1=C(C(F)F)C1.[Cl-]: ΔE = 1.38 ± 0.02 eV, activation energy 2.38 ± 0.03 eV
- C/C(Cl)=C(/[O-])C(F)F: ΔE = 0.95 ± 0.02 eV, activation energy 3.07 ± 0.02 eV
- C=C(C=O)C(F)F.[Cl-]: ΔE = 0.06 ± 0.02 eV, activation energy 3.21 ± 0.09 eV

* * *

C/C=C(/O)P.NC1(Cl)N=C1O
- C[C@@H]([C@@H](O)P)N1C(=O)[C@@]1(N)Cl: ΔE = -1.15 ± 0.03 eV, activation energy 1.41 ± 0.03 eV

* * *

CC1CSC(=O)C1=O
- CC(C=S)C(=O)C=O: ΔE = 1.26 ± 0.02 eV, activation energy 2.92 ± 0.03 eV
- CC1=C(O)C(=O)SC1: ΔE = -0.30 ± 0.02 eV, activation energy 3.23 ± 0.02 eV
- C/C=C/SC(=O)C=O: ΔE = 0.98 ± 0.02 eV, activation energy 3.31 ± 0.02 eV
- C=CC.O=C=S.[C-]#[O+]: ΔE = 0.53 ± 0.02 eV, activation energy 3.37 ± 0.09 eV
- C=CCSC(=O)C=O: ΔE = 1.18 ± 0.02 eV, activation energy 3.53 ± 0.02 eV
- C=C(C)C(=O)C(=O)S: ΔE = 0.67 ± 0.02 eV, activation energy 3.54 ± 0.09 eV
- CC1C=[S+]C([O-])=C1O: ΔE = 1.91 ± 0.09 eV, activation energy 3.90 ± 0.09 eV
- CC(C=S)C(O)=C=O: ΔE = 1.94 ± 0.02 eV, activation energy 4.12 ± 0.09 eV